Calculated reaction energies (gas phase, no zero-point energy; products apart; machine-learned potential, ±2 kJ/mol)

CCSBPNO
- CCSBO.N=P: energy change -181 kJ/mol
- CCSB[PH](=N)O: energy change -194 kJ/mol  ([1,2] shift of a group)
- BSCC.[O-][NH+]=P: energy change +130 kJ/mol